[R]COC(=O)OC with dimethylborane: calculated barriers for 7 substituents R (electronic energies, gas phase; reactants and products apart; lowest routes found; ±0.7 kcal/mol)

R = carboxy: CBC.COC(=O)OCC(=O)O → COB(C)C.O=COCC(=O)O

| R | barrier (kcal/mol) | reaction energy (kcal/mol) |
|---|---|---|
| carboxy | 19.5 | -32.2 |
| silyl | 20.0 | -32.5 |
| chloro | 20.0 | -31.8 |
| chloromethyl | 20.2 | -32.1 |
| mercapto | 20.5 | -32.1 |
| hydroxymethyl | 22.1 | -32.1 |
| hydroxy | 23.9 | -31.7 |